Addition, calculated (gas phase, electronic energies; relative to separate molecules; closed-shell steps only)

(barrier, reaction energy; eV)
CC#CCBO.CCSC(F)=S | CCSC(F)(S)C(C)=C=CBO | 1.52 ± 0.04 | -0.49 ± 0.04
C=C(Cl)C(=O)S.CO[SiH](C)S | CO[Si](C)(S)C/C(Cl)=C(\O)S | 1.90 ± 0.03 | -0.88 ± 0.03
C/C(Cl)=C\SS.C/N=C(/Cl)C#N | C=N[C@@](Cl)(C#N)[C@](C)(Cl)CSS | 1.64 ± 0.04 | -0.79 ± 0.04
C=CS/C=C\S.F/C=C1\CC1S | C=CS[C@@H](C=S)[C@]1(CF)C[C@H]1S | 1.18 ± 0.04 | -1.50 ± 0.04
C=C=NOCN.O[C@@H]1N=C[C@H]1F | C=C=NOCN[C@H]1N[C@@H](O)[C@@H]1F | 1.90 ± 0.04 | -0.78 ± 0.04
N=CC=C=O.S=CCCCl | N/C=C/C(=O)C(=S)CCCl | 2.33 ± 0.09 | -1.43 ± 0.03